Loss of carbon monoxide: 6 computed examples (gas phase, electronic energies; products apart; closed-shell steps only)

(barrier, reaction energy; eV)
CC/C(OC=O)=C(/C)F>>CCC(=O)C(C)F.[C-]#[O+]  2.07 ± 0.03  -0.20 ± 0.03
C[C@@H](S)[C@](C)(O)C(F)=C=O>>C[C@@H](S)[C@]1(C)O[C@@H]1F.[C-]#[O+]  2.64 ± 0.03  -0.34 ± 0.03
CC/C(OC=O)=C(/C)F>>CC/C(O)=C(/C)F.[C-]#[O+]  2.76 ± 0.03  +0.37 ± 0.03
CC(OC=O)C1=CC1>>CC(O)C1=CC1.[C-]#[O+]  3.12 ± 0.01  +0.52 ± 0.01
[C-]#[N+]CC=C=O>>[C-]#[N+]C=C.[C-]#[O+]  3.32 ± 0.02  -0.04 ± 0.02
COC1(OC(=O)F)CCC1=O>>COC(=O)CCC(=O)F.[C-]#[O+]  3.45 ± 0.03  -1.23 ± 0.03